Loss of formic acid, calculated reaction energy and barrier (gas phase, electronic energies; products apart; closed-shell steps only; machine-learned potential)

(reaction energy, barrier; kcal/mol)
- CSC(O)(F)OC=O → CSC(=O)F.O=CO: -6 ± 1, 14 ± 1
- CSC(C)(CN)OC=O → C=C(CN)SC.O=CO: 14 ± 1, 40 ± 1
- C=C(C)C(C)(CC)OC=O → C=C(C)/C(C)=C/C.O=CO: 11 ± 1, 43 ± 1
- C=C(C)C(C)(CC)OC=O → C=C(C)C(=C)CC.O=CO: 12 ± 1, 44 ± 1
- CSC(C)(CN)OC=O → CS/C(C)=C\N.O=CO: 7 ± 1, 49 ± 1
- CC(C)CC(C)OCO → CCCC(C)C.O=CO: -9 ± 1, 89 ± 2
- C=C(C)C(S)(CC)C(=O)O → C=C(C)C(=S)CC.O=CO: 18 ± 1, 95 ± 2